Calculated reactions (gas phase, no zero-point energy; relative to separate molecules; machine-learned potential)

reactant: C#CCl.OCCOCS
product: C=C(Cl)OCCOCS
barrier: 45.2 ± 0.7 kcal/mol

reactant: C#CCl.OCCOCS
product: C=C(Cl)SCOCCO
barrier: 60.2 ± 2.1 kcal/mol

reactant: C#CCl.OCCOCS
product: OCC/C=C(/Cl)OCS
barrier: 67.5 ± 0.6 kcal/mol